Lowest calculated barriers found (electronic energies, gas phase; reactants and products apart; from a machine-learned potential, ±2 kJ/mol)

Start: CCOON=O.OC1(Br)CC=N1

| product | barrier (kJ/mol) | reaction energy (kJ/mol) | kind |
|---|---|---|---|
| CCOO.O=NOC1(Br)CC=N1 | 104 | 41 |  |

Start: CC1(S)CCN=N1

| product | barrier (kJ/mol) | reaction energy (kJ/mol) | kind |
|---|---|---|---|
| CC1([S-])CCN=[NH+]1 | 137 | 89 | [1,3] hydrogen shift |
| CC1=NN=CC1.S | 202 | 47 | loss of hydrogen sulfide |
| CC12CCNN1S2 | 274 | 55 |  |
| CC/N=N\C(C)=S | 325 | 90 |  |